Partners for CCCCl: lowest calculated barriers found (gas phase, electronic energies; reactants and products apart; closed-shell steps only; ±0.6 kcal/mol)

- isoprene → C=C/C(C)=C\CCC.Cl (barrier 51.6 kcal/mol, reaction energy -4.8 kcal/mol)
- boron trifluoride → CCCF.FB(F)Cl (barrier 53.3 kcal/mol, reaction energy 21.1 kcal/mol)
- formic acid → CCCOC(O)Cl (barrier 61.8 kcal/mol, reaction energy 6.8 kcal/mol)
- N,N-dimethylvinylamine → CC[C@@H](Cl)[C@@H](C)N(C)C (barrier 64.6 kcal/mol, reaction energy -18.6 kcal/mol)
- hydrogen cyanide → CCC/N=C\Cl (barrier 67.5 kcal/mol, reaction energy -6.6 kcal/mol)